Lowest calculated barriers found (electronic energies, gas phase; products apart; closed-shell steps only; from a machine-learned potential)

O=CC/C(O)=C/OC(F)(F)F
→ O=C1C[C@H](O)[C@@H]1OC(F)(F)F: Ea = 152 ± 3 kJ/mol; energy change +14 ± 3 kJ/mol
→ O/C=C/C(O)=C/OC(F)(F)F: Ea = 272 ± 3 kJ/mol; energy change +21 ± 3 kJ/mol
→ O=CC/C(=C/O)OC(F)(F)F: Ea = 313 ± 3 kJ/mol; energy change +7 ± 3 kJ/mol

---

C=C(O)Cc1ccc(F)cc1
→ C=C1C=CC(F)=CC1.C=C=O: Ea = 260 ± 4 kJ/mol; energy change +200 ± 3 kJ/mol
→ C=C=O.Cc1ccc(F)cc1: Ea = 378 ± 3 kJ/mol; energy change +67 ± 3 kJ/mol
→ O[C@]12CC3=C[C@H](C1)C(F)=C[C@@H]32: Ea = 379 ± 3 kJ/mol; energy change +282 ± 3 kJ/mol

---

C#C/C=C(\O)COC(F)(F)F
→ C=C=CC(=O)COC(F)(F)F: Ea = 155 ± 3 kJ/mol; energy change -21 ± 3 kJ/mol

---

C/C(O)=C/C=O
→ CC(=O)/C=C\O: Ea = 15 ± 1 kJ/mol; energy change -1 ± 1 kJ/mol
→ CC(=O)C=C=O.[H][H]: Ea = 232 ± 1 kJ/mol; energy change +139 ± 1 kJ/mol
→ CC(=O)CC=O: Ea = 267 ± 1 kJ/mol; energy change +23 ± 1 kJ/mol
→ CC(O)=C=CO: Ea = 333 ± 1 kJ/mol; energy change +151 ± 1 kJ/mol

---

CC(C)C/C(O)=C/P(C)C
→ C.C/P=C\C(=O)CC(C)C: Ea = 222 ± 3 kJ/mol; energy change +77 ± 3 kJ/mol
→ C.C/P=C/C(=O)CC(C)C: Ea = 235 ± 3 kJ/mol; energy change +72 ± 3 kJ/mol
→ CC(C)C.CP(C)C=C=O: Ea = 391 ± 3 kJ/mol; energy change +67 ± 3 kJ/mol
→ CP(C)C[C@@]1(O)C[C@H](C)C1: Ea = 432 ± 9 kJ/mol; energy change +44 ± 3 kJ/mol
→ CC(C)C/C=C(\O)P(C)C: Ea = 485 ± 3 kJ/mol; energy change +26 ± 3 kJ/mol

---

N/C=C(/O)CC=O
→ N=C[C@]1(O)C[C@@H]1O: Ea = 109 ± 2 kJ/mol; energy change +58 ± 2 kJ/mol
→ OC1=CNC(O)C1: Ea = 140 ± 2 kJ/mol; energy change -18 ± 2 kJ/mol
→ N/C=C1\CC(O)O1: Ea = 230 ± 2 kJ/mol; energy change +55 ± 2 kJ/mol
→ C=C(O)C=N.C=O: Ea = 253 ± 2 kJ/mol; energy change +79 ± 2 kJ/mol

---

C=C(O)CO
→ CC(=O)CO: Ea = 241 ± 1 kJ/mol; energy change -55 ± 1 kJ/mol
→ CC1(O)CO1: Ea = 257 ± 1 kJ/mol; energy change +30 ± 1 kJ/mol
→ C/C(O)=C/O: Ea = 313 ± 1 kJ/mol; energy change -14 ± 1 kJ/mol
→ OC1(O)CC1: Ea = 342 ± 8 kJ/mol; energy change +24 ± 1 kJ/mol
→ C#CCO.O: Ea = 349 ± 1 kJ/mol; energy change +138 ± 1 kJ/mol
→ C=C=CO.O: Ea = 377 ± 1 kJ/mol; energy change +125 ± 1 kJ/mol

---

COC/C=C(/O)COC
→ C=CC(O)COC.C=O: Ea = 222 ± 2 kJ/mol; energy change +51 ± 2 kJ/mol
→ C=C(O)CCOC.C=O: Ea = 224 ± 2 kJ/mol; energy change +23 ± 2 kJ/mol
→ COCCC(=O)COC: Ea = 240 ± 2 kJ/mol; energy change -42 ± 2 kJ/mol
→ C=CC(=O)COC.CO: Ea = 270 ± 2 kJ/mol; energy change +27 ± 2 kJ/mol
→ COC/C=C(\CO)OC: Ea = 336 ± 2 kJ/mol; energy change +4 ± 2 kJ/mol
→ COC=C=CCOC.O: Ea = 375 ± 2 kJ/mol; energy change +114 ± 2 kJ/mol